Computed barriers and reaction energies (electronic energies, gas phase; reactants and products apart; closed-shell steps only)

reactant: ClC([O:3][CH:2]1SCCC1=[NH:1])=[S:4]
product: ClC(=[O:3])[S:4][NH:1]C1=[CH:2]SCC1
bonds: broken C2–O3; formed N1–S4
barrier: 115 ± 3 kJ/mol
reaction energy: -32 ± 3 kJ/mol

reactant: S=C(Cl)O[CH:4]1C(=[NH:1])C[CH2:2][S:3]1
product: S=C(Cl)O/[CH:4]=C(\C[CH:2]=[S:3])[NH2:1]
bonds: broken C2–H5, S3–C4; formed N1–H5
barrier: 349 ± 9 kJ/mol
reaction energy: 84 ± 3 kJ/mol

reactant: S=C(Cl)O[CH:4]1C(=[NH:1])C[CH2:2][S:3]1
product: S=C(Cl)O/[CH:4]=C(/C[CH:2]=[S:3])[NH2:1]
bonds: broken C2–H5, S3–C4; formed N1–H5
barrier: 371 ± 9 kJ/mol
reaction energy: 72 ± 3 kJ/mol

---

reactant: C1NSS[C:5]1=[NH:4].NCC(N1[S:2][S:3]1)=[CH2:1]
product: NCC1=[N+]([S-:3])[S:2][NH:4][C:5]2(CNSS2)[CH2:1]1
bonds: broken S2–S3; formed C1–C5, S2–N4
barrier: 151 ± 4 kJ/mol
reaction energy: -131 ± 4 kJ/mol

reactant: N1SSC(=[NH:3])[CH2:4]1.NC[C:2](N1SS1)=[CH2:1]
product: NC[CH:2](N1SS1)[CH2:1][NH:3]C1=[CH:4]NSS1
bonds: broken C4–H5; formed C1–N3, C2–H5
barrier: 169 ± 4 kJ/mol
reaction energy: -51 ± 4 kJ/mol

reactant: N=[C:3]1CNS[S:4]1.NC[C:2](N1SS1)=[CH2:1]
product: N=[C:3]1CNS[S:4][CH2:1][C:2]1(CN)N1SS1
bonds: broken C3–S4; formed C1–S4, C2–C3
barrier: 195 ± 4 kJ/mol
reaction energy: -116 ± 4 kJ/mol

---

reactant: CC1[CH:4]=[C:5]1P.O=C(F)[N:1]1[O:2][O:3]1
product: C[C@H]1[C@@H:4]2[O:2][C@:5]12P.O=C(F)[N:1]=[O:3]
bonds: broken N1–O2, O2–O3; formed O2–C4, O2–C5
barrier: 24 ± 4 kJ/mol
reaction energy: -281 ± 3 kJ/mol

reactant: C[CH:3]1C=[C:4]1P.F[C:2](N1OO1)=[O:1]
product: C[C:3]1=C[C@:4]1(P)[O:1][C@@H:2](F)N1OO1
bonds: broken C3–H5; formed O1–C4, C2–H5
barrier: 127 ± 3 kJ/mol
reaction energy: -36 ± 3 kJ/mol

---

reactant: C1=NC=[C:2]=C1[SiH3:1]
product: C1=NC=C2[SiH2:1][CH:2]12
bonds: broken Si1–H3; formed Si1–C2, C2–H3
barrier: 61 ± 2 kJ/mol
reaction energy: -198 ± 2 kJ/mol

reactant: C1=[C:2]=C([SiH3:1])[CH:3]=N1
product: C1=N[CH2:3]C2=[C:2]1[SiH2:1]2
bonds: broken Si1–H4; formed Si1–C2, C3–H4
barrier: 197 ± 9 kJ/mol
reaction energy: -184 ± 2 kJ/mol

---

reactant: CO[C@H](C)[C@:1]1([OH:2])C[NH:3]1
product: COC(C)[C:1](C[NH2:3])=[O:2]
bonds: broken C1–N3, O2–H4; formed N3–H4
barrier: 171 ± 2 kJ/mol
reaction energy: -76 ± 2 kJ/mol

reactant: CO[C@@H](C)[C@:1]1(O)N[CH2:2]1
product: COC(C)/[C:1](O)=[NH+]/[CH2-:2]
bonds: broken C1–C2
barrier: 239 ± 3 kJ/mol
reaction energy: 103 ± 2 kJ/mol

reactant: CO[C@H](C)[C@:1]1([OH:2])C[NH:3]1
product: COC(C)[C:1]1=[N:3]C1.[OH2:2]
bonds: broken C1–O2, N3–H4; formed O2–H4
barrier: 278 ± 2 kJ/mol
reaction energy: 96 ± 2 kJ/mol

reactant: CO[C@@H](C)[C@@:1]1([OH:2])[CH2:3][NH:4]1
product: COC(C)[C:1]([CH2:3][OH:2])=[NH:4]
bonds: broken C1–O2, C3–N4; formed O2–C3
barrier: 297 ± 9 kJ/mol
reaction energy: -62 ± 2 kJ/mol

reactant: CO[C@@H](C)[C@:1]1([OH:2])N[CH2:3]1
product: COC(C)[C:1](N[CH3:3])=[O:2]
bonds: broken C1–C3, O2–H4; formed C3–H4
barrier: 308 ± 3 kJ/mol
reaction energy: -142 ± 2 kJ/mol

reactant: CO[C@@H](C)[C@:1]1([OH:2])N[CH2:3]1
product: COC(C)[C:1]1=[CH:3]N1.[OH2:2]
bonds: broken C1–O2, C3–H4; formed O2–H4
barrier: 376 ± 2 kJ/mol
reaction energy: 238 ± 2 kJ/mol

---

reactant: SC([C:2]#[CH:1])/[CH:3]=C\[CH3:4]
product: S[C@@H]1[C:2](=[CH2:1])[C@H:3]1C=[CH2:4]
bonds: broken C4–H5; formed C1–H5, C2–C3
barrier: 206 ± 2 kJ/mol
reaction energy: 9 ± 2 kJ/mol

reactant: SC([C:2]#[CH:1])/[CH:3]=C\[CH3:4]
product: S[C@@H]1[C:2](=[CH2:1])[C@@H:3]1C=[CH2:4]
bonds: broken C4–H5; formed C1–H5, C2–C3
barrier: 208 ± 2 kJ/mol
reaction energy: 9 ± 2 kJ/mol

reactant: C#C[CH:1](/C=C\[CH3:3])[SH:2]
product: C#C/[CH:1]=C\C=[CH2:3].[SH2:2]
bonds: broken C1–S2, C3–H4; formed S2–H4
barrier: 220 ± 2 kJ/mol
reaction energy: 49 ± 2 kJ/mol

reactant: C#CC([SH:1])/[CH:2]=[CH:3]\C
product: C#C[C@H]1[S:1][C@@H:2]1[CH2:3]C
bonds: broken S1–H4; formed S1–C2, C3–H4
barrier: 236 ± 2 kJ/mol
reaction energy: -29 ± 2 kJ/mol

reactant: C/C=C\C([C:2]#[CH:1])[SH:3]
product: C/C=C\C1[C:2](=[CH2:1])[S:3]1
bonds: broken S3–H4; formed C1–H4, C2–S3
barrier: 253 ± 2 kJ/mol
reaction energy: -58 ± 2 kJ/mol

reactant: C/C=C\[CH:3]([C:2]#[CH:1])[SH:4]
product: C/C=C\[CH:3]1[CH:1]=[C:2]1[SH:4]
bonds: broken C3–S4; formed C1–C3, C2–S4
barrier: 274 ± 9 kJ/mol
reaction energy: 49 ± 2 kJ/mol

---

reactant: CCNC([NH2:3])=[S:4].O=C1C[CH:1]=[C:2]1F
product: CCNC(=[NH:3])[S:4][C@H:1]1CC(=O)[C@@H:2]1F
bonds: broken N3–H5; formed C1–S4, C2–H5
barrier: 91 ± 4 kJ/mol
reaction energy: -41 ± 4 kJ/mol

reactant: CC[NH:3]C(N)=[S:4].O=C1C[CH:1]=[C:2]1F
product: CC/[N:3]=C(/N)[S:4][C@H:1]1CC(=O)[C@@H:2]1F
bonds: broken N3–H5; formed C1–S4, C2–H5
barrier: 144 ± 4 kJ/mol
reaction energy: -33 ± 4 kJ/mol

reactant: CC[NH:3]C(N)=S.FC1=CC[C:2]1=[O:1]
product: CC[N:3](C(N)=S)[C:2]1([OH:1])CC=C1F
bonds: broken N3–H4; formed O1–H4, C2–N3
barrier: 184 ± 4 kJ/mol
reaction energy: -23 ± 4 kJ/mol

reactant: CC[NH:3]C(N)=S.O=C1C[CH:1]=[C:2]1F
product: CC[N:3](C(N)=S)[C@H:1]1CC(=O)[C@@H:2]1F
bonds: broken N3–H4; formed C1–N3, C2–H4
barrier: 196 ± 4 kJ/mol
reaction energy: -74 ± 4 kJ/mol

reactant: CCN[C:3](N)=[S:4].O=C1[CH2:1]C=[C:2]1F
product: CCN[C@:3](N)([C@@:2]1(F)C=[CH:1]C1=O)[SH:4]
bonds: broken C1–H5; formed C2–C3, H5–S4
barrier: 217 ± 4 kJ/mol
reaction energy: 16 ± 4 kJ/mol

reactant: CCNC(=S)[NH2:3].O=C1C[CH:1]=[C:2]1F
product: CCNC(=S)[NH:3][C:2]1(F)C(=O)C[CH2:1]1
bonds: broken N3–H4; formed C1–H4, C2–N3
barrier: 259 ± 4 kJ/mol
reaction energy: -103 ± 4 kJ/mol

---

reactant: NC(/C([SiH3])=C\[NH2:2])=[CH2:1]
product: N/C(=C(\[SiH3])C=[NH:2])[CH3:1]
bonds: broken N2–H3; formed C1–H3
barrier: 101 ± 2 kJ/mol
reaction energy: -12 ± 2 kJ/mol

reactant: N/C=C(\C(N)=[CH2:1])[SiH3:2]
product: N/C(=C(\C=[NH2+])[SiH2-:2])[CH3:1]
bonds: broken Si2–H3; formed C1–H3
barrier: 220 ± 2 kJ/mol
reaction energy: 148 ± 2 kJ/mol

reactant: N/C=C(/[SiH3])C(=[CH2:1])[NH2:2]
product: N/C=C(/[SiH3])C([CH3:1])=[NH:2]
bonds: broken N2–H3; formed C1–H3
barrier: 255 ± 2 kJ/mol
reaction energy: -38 ± 2 kJ/mol

---

reactant: NC(S)(S)/N=[C:1](/[OH:2])[Br:3]
product: NC(S)(S)N=[C:1]=[O:2].[BrH:3]
bonds: broken C1–Br3, O2–H4; formed Br3–H4
barrier: 100 ± 3 kJ/mol
reaction energy: -15 ± 2 kJ/mol

---

reactant: C=[CH:1][C@@:2]1(C#N)C[C@H:3]1Br
product: C=[C:1]=[C:2](C#N)C[CH2:3]Br
bonds: broken C1–H4, C2–C3; formed C3–H4
barrier: 243 ± 9 kJ/mol
reaction energy: 12 ± 2 kJ/mol

reactant: C=C[C@@]1(C#N)[CH2:1][C@H:2]1[Br:3]
product: C=CC1(C#N)[CH:1]=[CH:2]1.[BrH:3]
bonds: broken C1–H4, C2–Br3; formed Br3–H4
barrier: 332 ± 9 kJ/mol
reaction energy: 179 ± 3 kJ/mol

reactant: Br[C@@H]1C[C@:3]1(C#[N:4])[CH:2]=[CH2:1]
product: BrC1C[C:3]1=C=[NH:4].[CH:1]#[CH:2]
bonds: broken C1–H5, C2–C3; formed N4–H5
barrier: 385 ± 2 kJ/mol
reaction energy: 313 ± 2 kJ/mol

reactant: C=C[C@@:1]1(C#[N:2])[CH2:3][C@H:4]1Br
product: C=C[C:1](=C=[NH:2])/[CH:3]=[CH:4]/Br
bonds: broken C1–C4, C3–H5; formed N2–H5
barrier: 427 ± 9 kJ/mol
reaction energy: 63 ± 2 kJ/mol

---

reactant: CCCOC(=[O:1])[CH:2](F)[SiH3:3]
product: CCCO/C([O:1][SiH3:3])=[CH:2]\F
bonds: broken C2–Si3; formed O1–Si3
barrier: 137 ± 3 kJ/mol
reaction energy: 19 ± 3 kJ/mol

reactant: C[CH2:1][CH2:2][O:3]C(C(F)[SiH3])=[O:4]
product: C[CH:1]=[CH2:2].FC([SiH3])C(=[O:3])[OH:4]
bonds: broken C1–H5, C2–O3; formed O4–H5
barrier: 224 ± 3 kJ/mol
reaction energy: 68 ± 3 kJ/mol

reactant: CCCOC(=[O:1])[CH:2](F)[SiH3]
product: CCCO/C([OH:1])=[C:2](\F)[SiH3]
bonds: broken C2–H3; formed O1–H3
barrier: 281 ± 3 kJ/mol
reaction energy: 101 ± 3 kJ/mol

reactant: CCCOC(=O)[CH:1]([F:2])[SiH3:3]
product: CCCOC(=O)[CH:1]=[SiH2:3].[FH:2]
bonds: broken C1–F2, Si3–H4; formed F2–H4
barrier: 307 ± 3 kJ/mol
reaction energy: 81 ± 3 kJ/mol

---

reactant: C=CC[N:2](C(O)=[O:1])[SiH3:3]
product: C=CC/[N:2]=C(\O)[O:1][SiH3:3]
bonds: broken N2–Si3; formed O1–Si3
barrier: 78 ± 2 kJ/mol
reaction energy: 41 ± 2 kJ/mol

reactant: C=CC[N:3]([SiH3])[C:2](=O)[OH:1]
product: C=CC[NH:3][SiH3].O=[C:2]=[O:1]
bonds: broken O1–H4, C2–N3; formed N3–H4
barrier: 202 ± 2 kJ/mol
reaction energy: 23 ± 2 kJ/mol

reactant: OC(=[O:1])[N:2]([SiH3])[CH2:3]C=[CH2:4]
product: O/C([O:1][CH2:4]C=[CH2:3])=[N:2]\[SiH3]
bonds: broken N2–C3; formed O1–C4
barrier: 234 ± 2 kJ/mol
reaction energy: 93 ± 2 kJ/mol

reactant: O=C(O)N(C[CH:1]=[CH2:2])[SiH3:3]
product: O=C(O)N1C[CH2:1][CH2:2][SiH2:3]1
bonds: broken Si3–H4; formed C1–H4, C2–Si3
barrier: 245 ± 2 kJ/mol
reaction energy: -113 ± 2 kJ/mol

reactant: O=C(N([SiH3])C[CH:2]=[CH2:3])[OH:1]
product: O=C1N([SiH3])C[CH:2]([CH3:3])[O:1]1
bonds: broken O1–H4; formed O1–C2, C3–H4
barrier: 246 ± 2 kJ/mol
reaction energy: -46 ± 2 kJ/mol

reactant: [SiH3]N(C[CH:3]=[CH2:4])C([OH:1])=[O:2]
product: [SiH3]N1C[CH2:3][CH2:4][O:2]C1=[O:1]
bonds: broken O1–H5; formed O2–C4, C3–H5
barrier: 346 ± 2 kJ/mol
reaction energy: -27 ± 2 kJ/mol